Loss of ethylene, calculated barrier (gas phase, electronic energies; closed-shell steps only)

barrier in kcal/mol
CCN1CCN(C)CC1=O → C=C.CN1CCN=C(O)C1: 62.8 ± 0.7
CC[C@@H]1C=N[C@@]1(C)CC → C=C.CCC1(C)C=CN1: 70.2 ± 0.6
CCCCC(=S)CC → C=C.CCC(=S)CC: 95.8 ± 2.1
CCC(F)C#CBr → C=C.FC=C=CBr: 57.9 ± 0.5
CCC(=O)C(=S)C#CBr → C=C.O=C=C(S)C#CBr: 54.3 ± 0.7
CCC([SiH3])/N=C/S → C=C.[SiH3]/C=N/CS: 62.1 ± 0.5
CCC([SiH3])/N=C/S → C=C.[SiH3]/C=N\CS: 63.3 ± 0.5
CCC1(F)NBC(N)=C1C → C=C.CC1=C(F)N[BH2-]C1=[NH2+]: 63.4 ± 0.7
CCCCC(=S)CC → C=C.CCCCC=S: 71.2 ± 2.1
C#C[C@@](O)(CC)[C@@H]1OP1 → C=C.C=C=C(O)C1OP1: 61.5 ± 0.6